Computed reactions, easiest found (electronic energies, gas phase; reactants and products apart; closed-shell steps only)

From O=C(F)CCF.O=CO
* O=COC(O)(F)CCF, Ea = 13 ± 1 kcal/mol, ΔE = -3 ± 1 kcal/mol  (addition)
* OC(O)O/C(F)=C\CF, Ea = 42 ± 1 kcal/mol, ΔE = 24 ± 1 kcal/mol  (addition)
* OC(O)O/C(F)=C/CF, Ea = 44 ± 1 kcal/mol, ΔE = 25 ± 1 kcal/mol  (addition)

From C[Si](C)(C)CC(=O)F.FB(F)F
* C[Si](C)(C)CC(F)(F)OB(F)F, Ea = 21 ± 1 kcal/mol, ΔE = 5 ± 1 kcal/mol
* CC1(F)C[Si](C)(C)[O+]1[B-](F)(F)F, Ea = 47 ± 1 kcal/mol, ΔE = -20 ± 1 kcal/mol

From C#CC(N)CC(=C)C
* CC1=CC(N)C=CC1, Ea = 76 ± 2 kcal/mol, ΔE = -38 ± 1 kcal/mol

From C=C/C=C/OC.O=C(F)CCF
* C/C=C\C(OC)O/C(F)=C\CF, Ea = 45 ± 1 kcal/mol, ΔE = 9 ± 1 kcal/mol  (addition)
* C=C=C[C@H](OC)[C@@](O)(F)CCF, Ea = 56 ± 1 kcal/mol, ΔE = 10 ± 1 kcal/mol  (addition)

From ClC=C=C=CBr.N=C(Cl)C=O
* O=C[C@]1(Cl)N[C@H](Cl)C#C[C@H]1Br, Ea = 21 ± 1 kcal/mol, ΔE = 0 ± 1 kcal/mol  ([4+2] cycloaddition)
* O=C[C@]1(Cl)N[C@H](Br)C#C[C@H]1Cl, Ea = 21 ± 1 kcal/mol, ΔE = 0 ± 1 kcal/mol  ([4+2] cycloaddition)
* N=C(Cl)C(O)/C(C#CCl)=C\Br, Ea = 32 ± 1 kcal/mol, ΔE = -24 ± 1 kcal/mol  (addition)
* N=C(Cl)[C@H]1O[C@H](Cl)C#C[C@H]1Br, Ea = 34 ± 1 kcal/mol, ΔE = 10 ± 1 kcal/mol  ([4+2] cycloaddition)
* N=C(Cl)[C@H]1O[C@H](Br)C#C[C@H]1Cl, Ea = 35 ± 1 kcal/mol, ΔE = 7 ± 1 kcal/mol  ([4+2] cycloaddition)

From CC(C)(C)CC(=O)F.O=CO
* CC(C)(C)CC(O)(F)OC=O, Ea = 15 ± 1 kcal/mol, ΔE = -1 ± 1 kcal/mol  (addition)
* CC(C)(C)C.O=COC(=O)F, Ea = 90 ± 1 kcal/mol, ΔE = 13 ± 1 kcal/mol

From C=CO.COCC(=O)F
* COCC(O)(F)CC=O, Ea = 20 ± 1 kcal/mol, ΔE = -17 ± 1 kcal/mol  (addition)
* C=COC(=O)COC.F, Ea = 34 ± 1 kcal/mol, ΔE = -4 ± 1 kcal/mol
* C=COC(O)(F)COC, Ea = 42 ± 1 kcal/mol, ΔE = -5 ± 1 kcal/mol  (addition)
* CO/C=C(/F)OCCO, Ea = 52 ± 1 kcal/mol, ΔE = 12 ± 1 kcal/mol  (addition)

From CC(=C=N)COC(C)O
* C=C(C)C(=N)O.CC=O, Ea = 43 ± 1 kcal/mol, ΔE = -12 ± 1 kcal/mol  (loss of acetaldehyde)
* C=C(C)C=N.CC(=O)O, Ea = 45 ± 1 kcal/mol, ΔE = -23 ± 1 kcal/mol  (loss of acetic acid)
* CC(=C=N)CO.CC=O, Ea = 46 ± 1 kcal/mol, ΔE = 14 ± 1 kcal/mol  (loss of acetaldehyde)
* C=C(C)C#N.CC(O)O, Ea = 49 ± 1 kcal/mol, ΔE = -13 ± 1 kcal/mol
* C[C@H](O)OC[C@]1(C)C=N1, Ea = 66 ± 1 kcal/mol, ΔE = 16 ± 1 kcal/mol
* C=COCC(C)=C=N.O, Ea = 80 ± 1 kcal/mol, ΔE = 21 ± 1 kcal/mol  (loss of water)
* C.CC(=C=N)COC=O, Ea = 87 ± 1 kcal/mol, ΔE = -1 ± 1 kcal/mol  (loss of methane)